Isomers, calculated energies in kcal/mol (electronic energies, gas phase; best shapes found)

CNC#CC(=O)OC < CO/C(O)=C/C1=NC1 < CN=C=C=C(O)OC < C=N[C]/C=C(\O)OC
0.0, 7.2 ± 0.6, 15.9 ± 0.6, 19.6 ± 0.6

O=c1[nH]sn(S[BH-](C#[O+])C(O)O)[nH]o1 < O=COC(O)BSn1[nH]oc(=O)[nH]s1 < O=C1OC(O)[BH-]1[SH+]n1[nH]oc(=O)[nH]s1
0.0, 4.7 ± 1.0, 26.3 ± 1.0

C/C(F)=C\C=C\Cl < C[C@@]1(F)C=C[C@H]1Cl < C[C@@]1(F)[C@@H]2[C@@H](Cl)[C@@H]21
0.0, 8.2 ± 0.5, 27.6 ± 0.5

CP=C=C[SiH](C)N < CPC1=C[Si]1(C)N < C=C(PC)[Si](C)=N
0.0, 3.3 ± 0.5, 13.0 ± 0.5

C/N=N/C(C)COC < C=NNC(C)COC < C=[NH+][N-]C(C)COC
0.0, 0.6 ± 0.6, 20.4 ± 0.6

O=C=CC1=COC1 < O=CC1[C@@H]2C(=O)[C@@H]12 < O=C1C=C2COC12
0.0, 0.6 ± 0.3, 29.4 ± 0.3

BOC(C)CF < BOCCCF < [BH3-][O+]1CC(F)C1 < [BH3-][O+](C=C)CF < [BH3-][O+]1CC1CF
0.0, 2.5 ± 0.4, 59.6 ± 0.4, 61.1 ± 0.4, 64.1 ± 0.4

CCN1CCOC1C < CCN1CCOCC1 < CCN(CC)CC=O < C=CN(CC)CCO
0.0, 2.4 ± 0.6, 5.9 ± 0.6, 12.7 ± 0.6

CCC(=C=S)C=O < C/C=C(/C=O)C=S < C/C=C(\C=O)C=S < CCC1=COC1=S
0.0, 1.4 ± 0.5, 1.6 ± 0.5, 21.0 ± 0.5

C=C1CC(C)OB1C < C=CCC(=C)B(C)O < C=C1CC(O)CB1C < C=C(C)B(C)CC=O < C=C(CC=O)B(C)C < C=C(O)CC(=C)BC
0.0, 11.0 ± 0.6, 35.8 ± 0.6, 40.7 ± 0.6, 41.3 ± 0.6, 57.1 ± 0.6